Isomers by computed energy, eV (gas phase, no zero-point energy; best shapes found; machine-learned potential)

O=c1ccocc1 < C#C/C(O)=C\C=O < OC1=C=COC=C1 < C=COC=C=C=O
0.00, 1.73 ± 0.01, 1.97 ± 0.01, 1.99 ± 0.01

CC1=NOC(C)(C)C1=O < C=C1NOC(C)(C)C1=O < C=C(C)C(=O)C(=C)NO
0.00, 0.87 ± 0.03, 1.28 ± 0.03

C[C@]12C[C@H]1CCN2CCl < C=CN(CCl)C1(C)CC1 < [CH-]=C[NH+](CCl)C1(C)CC1 < C=C[NH+](CCl)C1(C)[CH-]C1
0.00, 0.67 ± 0.03, 3.79 ± 0.03, 4.25 ± 0.03

CSCC(=O)C(C)(C)C < CC(C)(C)C1(O)CSC1 < CC(C)(C)C1(CO)CS1 < CC(C)(C)C1(CS)CO1 < [CH2-][SH+]CC(=O)C(C)(C)C
0.00, 0.39 ± 0.03, 0.43 ± 0.03, 1.05 ± 0.03, 2.48 ± 0.03

N=C(S)/C=C1\OC=NC1O < NC(=S)C#CC(O)/N=C\O < NC(S)=C=C1OC=NC1O < N=COC(=C=C(N)S)C=O < [NH3+]C([S-])=C=C1OC=NC1O
0.00, 0.72 ± 0.03, 0.87 ± 0.03, 1.23 ± 0.03, 1.62 ± 0.03

C/C=C/C=S < C=C/C=C\S < S=CC1CC1 < C[C@@H]1[C@@H]2S[C@H]12
0.00, 0.19 ± 0.02, 0.44 ± 0.02, 1.24 ± 0.02